Loss of methylamine, calculated barrier and reaction energy (gas phase, electronic energies; products apart; closed-shell steps only; from a machine-learned potential)

barrier, reaction energy in kcal/mol
C=C(C)C(O)NC>>C=C(C)C=O.CN  38.3 ± 0.5  9.7 ± 0.5
CN[C@@H](O)C[C@H](C)Cl>>CC(Cl)CC=O.CN  40.0 ± 0.6  14.8 ± 0.6
CN[C@@](N)([C@@H](C)F)[C@@H](C)OC>>CN.CO[C@H](C)C(=N)[C@@H](C)F  59.4 ± 0.8  13.2 ± 0.8
CNC(=N)[C@@]1(C)[SiH2]C[C@@H]1C>>CN.C[C@H]1C[SiH2][C@]1(C)C#N  65.1 ± 0.7  11.6 ± 0.7
CNC1(C)CNC[SiH2]1>>C=C1CNC[SiH2]1.CN  66.8 ± 0.6  19.0 ± 0.6
CN[C@@](N)([C@@H](C)F)[C@@H](C)OC>>CN.CO/C(C)=C(/N)C(C)F  67.9 ± 0.8  15.5 ± 0.8
CC1(CN)CNCB1N>>C=C1CNCB1N.CN  78.4 ± 2.1  26.7 ± 0.6
NCCCS>>C=CS.CN  83.3 ± 2.0  24.8 ± 0.3
NCCCCC1CC1>>C=CCC1CC1.CN  84.5 ± 2.1  24.8 ± 0.6
CP(C)CCCCN>>C=CCP(C)C.CN  86.0 ± 2.1  23.7 ± 0.6